Lowest calculated barriers found (gas phase, no zero-point energy; reactants and products apart; closed-shell steps only)

Start: CB[C@@]12CN[C@]1(C)CCOC2

| product | reaction energy (kJ/mol) | barrier (kJ/mol) |
|---|---|---|
| C=C[C@@]1(C)NC[C@@]1(BC)CO | 45 ± 3 | 329 ± 3 |
| C.CBC12CN=C1CCOC2 | 69 ± 3 | 387 ± 9 |


Start: CCS[SiH](C)C

| product | reaction energy (kJ/mol) | barrier (kJ/mol) |
|---|---|---|
| C=C.C[SiH](C)S | 96 ± 2 | 297 ± 2 |
| CC=S.C[SiH2]C | 190 ± 2 | 302 ± 2 |
| C[Si]1(C)CCS1.[H][H] | 91 ± 2 | 330 ± 2 |
| CC.C[Si](C)=S | 47 ± 2 | 332 ± 2 |
| C=[Si](C)SCC.[H][H] | 232 ± 2 | 361 ± 2 |
| C.C[SiH]1CCS1 | 74 ± 2 | 367 ± 2 |


Start: CC#CC1CO1.OC=C=C(O)Br

| product | reaction energy (kJ/mol) | barrier (kJ/mol) |
|---|---|---|
| CC(=C\C1CO1)/C(C=O)=C(/O)Br | -297 ± 4 | 113 ± 4 |
| C/C(=C\C1CO1)OC(Br)=C=CO | -117 ± 4 | 188 ± 4 |


Start: N=C([SiH3])C#CC1OC1=S

| product | reaction energy (kJ/mol) | barrier (kJ/mol) |
|---|---|---|
| N=C([SiH3])C#CC=O.[C-]#[S+] | 96 ± 3 | 171 ± 3 |
| [SiH3]C1=C=C=COC(=S)N1 | 52 ± 3 | 193 ± 3 |
| N=C1[SiH2]/C1=C/C1OC1=S | 14 ± 3 | 221 ± 3 |
| NC([SiH3])=C=C=C1OC1=S | 48 ± 3 | 245 ± 3 |
| N=C([SiH3])C#CC(O)=C=S | -18 ± 3 | 278 ± 3 |


Start: C/C(N)=C/C/C(O)=C(\C)N=N

| product | reaction energy (kJ/mol) | barrier (kJ/mol) |
|---|---|---|
| C/C(N)=C/CC(=O)/C(C)=N\N | -55 ± 3 | 6 ± 3 |


Start: CC=C=N/C=C\C(C)O

| product | reaction energy (kJ/mol) | barrier (kJ/mol) |
|---|---|---|
| C[C@@H](O)[C@H]1[CH-][N+]#C[C@@H]1C | 173 ± 9 | 243 ± 3 |
| C=C/C=C\N=C=CC.O | 44 ± 3 | 301 ± 3 |
| CC=C=NC[C@@H]1O[C@H]1C | 52 ± 3 | 310 ± 3 |
| C=C/C=N\C=C/C(C)O | -33 ± 3 | 325 ± 3 |